Computed reactions and barriers (gas phase, electronic energies; products apart; from a machine-learned potential, ±0.7 kcal/mol)

reactant: C=CC(=C)[C:1](NCC)([CH3:2])[F:3]
product: C=CC(=C)[C:1](NCC)=[CH2:2].[FH:3]
bonds: broken C1–F3, C2–H4; formed F3–H4
reaction energy: 16 kcal/mol
barrier: 35 kcal/mol

reactant: C=CC(=C)[C:1](C)([F:2])[NH:3]CC
product: C=CC(=C)/[C:1](C)=[N:3]\CC.[FH:2]
bonds: broken C1–F2, N3–H4; formed F2–H4
reaction energy: 13 kcal/mol
barrier: 40 kcal/mol

reactant: CCNC(C)(F)C(C=[CH2:1])=[CH2:2]
product: CCNC(C)(F)C1=C[CH2:1][CH2:2]1
bonds: formed C1–C2
reaction energy: 9 kcal/mol
barrier: 52 kcal/mol